[1,3] hydrogen shift: 10 computed examples (gas phase, electronic energies; closed-shell steps only; machine-learned potential)

(barrier, reaction energy; kcal/mol)
[BH3-]/[O+]=C/C=C>>BOCC=C  15.9 ± 0.3  -36.2 ± 0.3
C#C[C@@H]1C=C([C@@H](N)S)C1>>C#C[C@@H]1C=C([C@@H]([NH3+])[S-])C1  31.8 ± 0.6  21.4 ± 0.6
NC1=CNC1N=O>>[NH2+]=C1C=NC1N[O-]  34.4 ± 0.5  14.9 ± 2.1
CNC=C=C(C)NN>>C/N=C/C=C(\C)NN  41.7 ± 0.6  -23.2 ± 0.6
C=N/C(S)=C\C>>C=NC(=S)CC  53.8 ± 0.5  -5.4 ± 0.4
C=C(O)C(=C)C(C)=C=CC>>C=C(C(C)=O)C(C)=C=CC  55.8 ± 0.5  -10.7 ± 0.4
CC(=S)C(C)C(F)F>>C/C(S)=C(/C)C(F)F  62.0 ± 0.6  3.3 ± 0.6
C[C@@]1(N)C[C@@H](CC=O)C1=S>>C[C@@]1(N)C[C@@H](/C=C/O)C1=S  69.5 ± 0.7  8.5 ± 0.7
C=CC(=O)C(=O)C=O>>C=C=C(O)C(=O)C=O  74.7 ± 0.3  15.3 ± 0.3
CC1CCN(CO)C1=O>>CC1=C(O)N(CO)CC1  81.7 ± 0.6  27.9 ± 0.6